Calculated barriers (gas phase, electronic energies; relative to separate molecules; from a machine-learned potential)

FC1=C(CS)P1.NC(=O)N=O
- FC1=C(CS)[P-]1.NC(O)=[N+]=O: barrier 19.5 ± 2.2 kcal/mol
- N=C(N=O)O[C@]1(CS)P[C@H]1F: barrier 34.2 ± 2.1 kcal/mol

CNC=C=NC(F)SC
- C=S.CN/C=C\N=C\F: barrier 37.4 ± 0.6 kcal/mol
- C/N=C/C=N\C(F)SC: barrier 54.1 ± 0.6 kcal/mol

CN[C@](F)(C=O)[C@H](N)F
- C/N=C(\C=O)C(N)F.F: barrier 38.9 ± 0.6 kcal/mol
- CNC(F)(C=N)C=O.F: barrier 46.7 ± 0.6 kcal/mol
- C/N=C(\F)C(N)F.[C-]#[O+].[H][H]: barrier 78.5 ± 0.7 kcal/mol

C=C(Cl)C(F)=S.COC1NS1
- COC1SN1C/C(Cl)=C(/F)S: barrier 10.0 ± 0.8 kcal/mol
- COC1(C/C(Cl)=C(/F)S)NS1: barrier 49.4 ± 0.8 kcal/mol
- F/C(S)=C(\Cl)CCOC1NS1: barrier 51.1 ± 0.8 kcal/mol

C=N/C(C)=C(/C)CF
- C=C(C)/C(C)=N\CF: barrier 40.3 ± 0.6 kcal/mol
- CC1=NC[C@H](F)[C@@H]1C: barrier 78.4 ± 0.6 kcal/mol

CC(O)(O)CCl.CC1=CNNS1
- CC(O)(O)CCl.CC1[CH-][NH+]=NS1: barrier 37.4 ± 0.8 kcal/mol